Calculated reactions (gas phase, electronic energies; products in contact; machine-learned potential)

COC(=O)[CH2:1][S-:2] → CO/C([O-])=[CH:1]/[SH:2] ([1,2] hydrogen shift): broken C1–H3; formed S2–H3; ΔE = 15.6 ± 0.4 kcal/mol   activation energy 46.0 ± 0.5 kcal/mol

COC(=O)[CH2:1][S-:2] → CO/C([O-])=[CH:1]\[SH:2] ([1,2] hydrogen shift): broken C1–H3; formed S2–H3; ΔE = 16.1 ± 0.4 kcal/mol   activation energy 46.1 ± 0.4 kcal/mol

O=C(C[S-:1])[O:2][CH3:3] → O=C(C[S:1][CH3:3])[O-:2] ([1,4] shift of a group): broken O2–C3; formed S1–C3; ΔE = -14.7 ± 0.4 kcal/mol   activation energy 49.2 ± 0.4 kcal/mol

C[O:3][C:2](=O)[CH2:1][S-] → C[OH:3].O=[C:2]=[CH:1][S-] (loss of methanol): broken C1–H4, C2–O3; formed O3–H4; ΔE = 22.2 ± 0.5 kcal/mol   activation energy 59.6 ± 0.4 kcal/mol

* * *

O=[N+]([O-])[CH2:1][S-:2] → [O-][N+]([O-])=[CH:1][SH:2] ([1,2] hydrogen shift): broken C1–H3; formed S2–H3; ΔE = 13.8 ± 0.3 kcal/mol   activation energy 44.9 ± 0.4 kcal/mol

[O-][N+]([CH2:1][S-])=[O:2] → [O-]N([CH:1]=S)[OH:2] ([1,3] hydrogen shift): broken C1–H3; formed O2–H3; ΔE = -1.5 ± 0.4 kcal/mol   activation energy 62.0 ± 0.3 kcal/mol

O=[N+:2](C[S-:1])[O-:3] → O=[N:2]C[S:1][O-:3] ([1,3] shift of a group): broken N2–O3; formed S1–O3; ΔE = 12.4 ± 0.4 kcal/mol   activation energy 66.2 ± 2.1 kcal/mol

* * *

C[S:3][CH2:1][S-:2] → C[S:3][S:2][CH2-:1] ([1,2] shift of a group): broken C1–S3; formed S2–S3; ΔE = 19.9 ± 0.3 kcal/mol   activation energy 31.4 ± 0.3 kcal/mol

CS[CH2:1][S-:2] → CS[CH-:1][SH:2] ([1,2] hydrogen shift): broken C1–H3; formed S2–H3; ΔE = 32.5 ± 0.3 kcal/mol   activation energy 57.2 ± 0.3 kcal/mol